Calculated reaction energies (gas phase, no zero-point energy; reactants and products apart; closed-shell steps only; machine-learned potential)

Reactant: NC1C=C(Br)CC1
Product: BrC1=CCC=C1.N
Reaction energy: 51 ± 2 kJ/mol

Reactant: NC1C=C(Br)CC1
Product: BrC1=CC=CC1.N
Reaction energy: 51 ± 2 kJ/mol

Reactant: NC1C=C(Br)CC1
Product: NC1(Br)C=CCC1
Reaction energy: -29 ± 2 kJ/mol

Reactant: NC1C=C(Br)CC1
Product: [NH3+]C1[C-]=C(Br)CC1
Reaction energy: 283 ± 2 kJ/mol

Reactant: NC1C=C(Br)CC1
Product: Br[C@@H]1CC[C@H]2N[C@@H]12
Reaction energy: 53 ± 2 kJ/mol

Reactant: NC1C=C(Br)CC1
Product: N[C@@H]1[C@@H]2CC[C@]12Br
Reaction energy: 120 ± 2 kJ/mol

Reactant: O[C@@]1(Cl)[C@H]2OP21
Product: O=P/C=C(/O)Cl
Reaction energy: -167 ± 2 kJ/mol

Reactant: O[C@@]1(Cl)[C@H]2OP21
Product: O=C/C(O)=P/Cl
Reaction energy: -188 ± 2 kJ/mol

Reactant: O[C@@]1(Cl)[C@H]2OP21
Product: O=C/P=C(/O)Cl
Reaction energy: -69 ± 2 kJ/mol

Reactant: O[C@@]1(Cl)[C@H]2OP21
Product: O=C/C(O)=P\Cl
Reaction energy: -174 ± 2 kJ/mol

Reactant: O[C@@]1(Cl)[C@H]2OP21
Product: O=P/C(O)=C\Cl
Reaction energy: -154 ± 2 kJ/mol

Reactant: C[Si]1(F)CC=NC1
Product: C[Si]1(F)[CH-][NH+]=CC1
Reaction energy: 103 ± 2 kJ/mol

Reactant: C[Si]1(F)CC=NC1
Product: C=C/N=C\[SiH](C)F
Reaction energy: 119 ± 2 kJ/mol

Reactant: C[Si]1(F)CC=NC1
Product: [C-]#[N+]C[Si](C)(C)F
Reaction energy: 39 ± 2 kJ/mol

Reactant: C[Si]1(F)CC=NC1
Product: C[Si]1=CC=NC1.F
Reaction energy: 342 ± 2 kJ/mol

Reactant: C[Si]1(F)CC=NC1
Product: C=[Si](F)C/N=C\C
Reaction energy: 221 ± 2 kJ/mol

Reactant: NOC(O)N(N)/C=C\F
Product: NN(C=O)/C=C\F.NO
Reaction energy: 14 ± 3 kJ/mol

Reactant: NOC(O)N(N)/C=C\F
Product: N=[N+]([CH-]CF)C(O)ON
Reaction energy: 64 ± 3 kJ/mol

Reactant: NOC(O)N(N)/C=C\F
Product: NN1[C@@H](CF)NO[C@@H]1O
Reaction energy: -54 ± 3 kJ/mol

Reactant: NOC(O)N(N)/C=C\F
Product: NN(N)/C=C\F.O=CO
Reaction energy: -62 ± 3 kJ/mol

Reactant: NOC(O)N(N)/C=C\F
Product: NOC(O)N([NH3+])/[C-]=C\F
Reaction energy: 294 ± 3 kJ/mol

Reactant: NOC(O)N(N)/C=C\F
Product: NO[C@@H]1O[C@H](F)CN1N
Reaction energy: -63 ± 3 kJ/mol

Reactant: C[C@@]12C[C@@H]1N2OCF
Product: CC1=NC(OCF)C1
Reaction energy: -272 ± 2 kJ/mol

Reactant: C=NC(=S)C=N.CC1NCN1C
Product: CC1=NCN1C.[CH2-]/[NH+]=C(\S)C=N
Reaction energy: 61 ± 4 kJ/mol

Reactant: C=NC(=S)C=N.CC1NCN1C
Product: CN1CNC1CC/N=C(\S)C=N
Reaction energy: -96 ± 4 kJ/mol

Reactant: C/C=C(\C=O)CC=O
Product: C=C/C(=C\O)CC=O
Reaction energy: 38 ± 1 kJ/mol

Reactant: C/C=C(\C=O)CC=O
Product: C/C=C1/C=COC1O
Reaction energy: 1 ± 1 kJ/mol

Reactant: C/C=C(\C=O)CC=O
Product: C=C(C=O)CC.[C-]#[O+]
Reaction energy: -3 ± 1 kJ/mol

Reactant: C/C=C(\C=O)CC=O
Product: C=C[C@@]1(C=O)C[C@H]1O
Reaction energy: 81 ± 1 kJ/mol

Reactant: C/C=C(\C=O)CC=O
Product: C[C@@H]1O[C@H]2CC1=CO2
Reaction energy: 237 ± 1 kJ/mol

Reactant: C/C=C(\C=O)CC=O
Product: CC1OCC=C1C=O
Reaction energy: 0 ± 1 kJ/mol

Reactant: C/C=C(\C=O)CC=O
Product: C/C=C(C=O)/C=C/O
Reaction energy: 26 ± 1 kJ/mol

Reactant: C/C=C(\C=O)CC=O
Product: CC1OCCC1=C=O
Reaction energy: 19 ± 1 kJ/mol

Reactant: CCCC(=C=NC)CN
Product: C=N.CCCC#CNC
Reaction energy: 149 ± 3 kJ/mol

Reactant: CCCC(=C=NC)CN
Product: C=C.C=C(/C=N\C)CN
Reaction energy: 99 ± 3 kJ/mol

Reactant: CC(=O)C(N)(O)N(C)C
Product: CC(=O)C(=O)N(C)C.N
Reaction energy: -9 ± 3 kJ/mol

Reactant: CC(=O)C(N)(O)N(C)C
Product: CC(=O)C(=N)N(C)C.O
Reaction energy: 41 ± 3 kJ/mol

Reactant: CC(=O)C(N)(O)N(C)C
Product: CC(=O)C(N)=O.CNC
Reaction energy: 0 ± 3 kJ/mol

Reactant: CC(=O)C(N)(O)N(C)C
Product: CC=O.CN(C)C(N)=O
Reaction energy: -15 ± 3 kJ/mol

Reactant: C=C(N)C1(O)CC1
Product: CC1(N)CCC1=O
Reaction energy: -67 ± 2 kJ/mol

Reactant: C=C(N)C1(O)CC1
Product: CC(=N)C1(O)CC1
Reaction energy: -27 ± 2 kJ/mol

Reactant: C=C(N)C1(O)CC1
Product: C=C(N)C(=O)CC
Reaction energy: -103 ± 2 kJ/mol

Reactant: C=C(N)C1(O)CC1
Product: C=C(N)C1=CC1.O
Reaction energy: 147 ± 2 kJ/mol

Reactant: CC1=C(F)N=CCC1C
Product: C[C@@H]1C(F)=NC=C[C@@H]1C
Reaction energy: -13 ± 3 kJ/mol

Reactant: CC1=C(F)N=CCC1C
Product: CC1=CCC(C)N=C1F
Reaction energy: -28 ± 3 kJ/mol

Reactant: CC1=C(F)N=CCC1C
Product: C[C@@]12C[C@@H]1CCN=C2F
Reaction energy: 12 ± 3 kJ/mol

Reactant: CC1=C(F)N=CCC1C
Product: C=C1C(F)=NCCC1C
Reaction energy: -15 ± 3 kJ/mol

Reactant: CC1=C(F)N=CCC1C
Product: C[C@@H]1[C@@H]2CN=C(F)[C@]12C
Reaction energy: 25 ± 3 kJ/mol

Reactant: CC1=C(F)N=CCC1C
Product: C[C@@H]1C(F)=N[C@H]2C[C@]21C
Reaction energy: 29 ± 3 kJ/mol

Reactant: COC1C=NN1
Product: CO/C=C/N=N
Reaction energy: -50 ± 2 kJ/mol

Reactant: COC1C=NN1
Product: C#N.COC=N
Reaction energy: -151 ± 2 kJ/mol

Reactant: COC1C=NN1
Product: COC1=[NH+][N-]C1
Reaction energy: 115 ± 2 kJ/mol

Reactant: COC1C=NN1
Product: C1=CNN1.C=O
Reaction energy: 82 ± 2 kJ/mol

Reactant: COC1C=NN1
Product: C1=CN=N1.CO
Reaction energy: 218 ± 2 kJ/mol